Retro-[4+2] cycloaddition, calculated barrier and reaction energy (gas phase, no zero-point energy; products apart; closed-shell steps only)

(barrier, reaction energy; kJ/mol)
CC1CN=NNC1 | C=CC.C=NN=N | 253 ± 2 | 166 ± 2
NCC1=NCCOS1 | C=NC(=S)CN.C=O | 197 ± 2 | 90 ± 2
CC1=C(C)C(C)C=CO1 | C/C=C\C=O.CC#CC | 302 ± 2 | 178 ± 2
CC1=C(C)C(C)C=CO1 | C#C.C/C=C(/C)C(C)=O | 311 ± 2 | 189 ± 2
CC12CCC(=C1Br)NOC2 | C=O.CC1=C(Br)C(=N)CC1 | 23 ± 9 | -370 ± 9
C/C=N\[SiH2]C1(C)CCCN=N1 | C=C.C=N/N=C(/C)[SiH2]/N=C\C | 277 ± 3 | 132 ± 3
N[C@]12C[C@](CCl)(C=N1)CO2 | C=O.NC1=NC=C(CCl)C1 | 113 ± 3 | 60 ± 3
CC1=C(C)C(C)C=CO1 | C/C=C/C=O.CC#CC | 295 ± 2 | 167 ± 2
C=C1C2=NO[C@H](C)P[C@H]12 | C=C1C=C1N=O.CC=P | 237 ± 3 | 222 ± 3
CC1CC(NS)=CCO1 | C=CC(=C)NS.CC=O | 204 ± 3 | 111 ± 3